Easiest reactions found, calculated (gas phase, no zero-point energy; products apart; closed-shell steps only; ±0.6 kcal/mol)

From CCO[C@@H]1O[C@@H](C)[C@H]1C

| product | reaction energy (kcal/mol) | barrier (kcal/mol) |
|---|---|---|
| C=C[C@@H](C)[C@@H](O)OCC | -4.7 | 68.5 |

From CN(C)/C=C/Cl

| product | reaction energy (kcal/mol) | barrier (kcal/mol) |
|---|---|---|
| [CH2-]/[N+](C)=C\CCl | +23.0 | 47.5 |
| C#CN(C)C.Cl | +34.5 | 78.2 |

From C=CN(C)CC(F)F

| product | reaction energy (kcal/mol) | barrier (kcal/mol) |
|---|---|---|
| C=CN(C)/C=C\F.F | +19.6 | 70.7 |
| C=CN(C)/C=C/F.F | +20.1 | 71.0 |
| CN1C[C@@H](F)C[C@@H]1F | -16.2 | 85.1 |
| C=CN(C)C(C)(F)F | -9.6 | 123.2 |

From CSCN(C)/C=C\C1CC1

| product | reaction energy (kcal/mol) | barrier (kcal/mol) |
|---|---|---|
| C=C/C=C\CN(C)CSC | -6.7 | 56.6 |